Calculated reaction path (gas phase, electronic energies; ±2 kJ/mol)

C[C@@H]1O[C@H]1OCCl → C=CC(O)OCCl

Reactant (Å):
C -0.8 1.3 1.8
C -0.8 0.7 0.5
O -0.9 -0.8 0.4
C 0.3 -0.1 -0.1
O 0.4 -0.1 -1.5
C 0.7 -1.4 -1.9
Cl 2.4 -1.8 -1.6
H -1.8 1.3 2.3
H -0.5 2.4 1.7
H -0.1 0.8 2.5
H -1.5 1.1 -0.3
H 1.2 -0.3 0.5
H 0.1 -2.1 -1.5
H 0.7 -1.3 -3.0

Transition state (Å), 255 kJ/mol above it:
C -0.6 1.6 1.6
C -0.5 1.2 0.3
O -0.9 -0.7 0.5
C 0.2 -0.1 0.0
O 0.4 -0.2 -1.4
C 0.6 -1.5 -1.7
Cl 2.2 -2.2 -1.2
H -1.0 0.3 1.5
H -1.3 2.3 2.0
H 0.3 1.4 2.3
H -1.2 1.6 -0.5
H 1.1 -0.3 0.5
H -0.2 -2.2 -1.3
H 0.5 -1.6 -2.8

Product (Å), at -41 kJ/mol:
C 0.0 2.0 1.4
C -0.6 1.3 0.5
O -1.2 -1.1 0.6
C -0.2 -0.2 0.2
O 0.1 -0.3 -1.2
C 0.6 -1.5 -1.5
Cl 2.3 -1.7 -1.0
H -2.0 -0.8 0.3
H -0.3 3.1 1.5
H 0.8 1.7 2.0
H -1.4 1.6 -0.2
H 0.7 -0.4 0.8
H 0.0 -2.3 -1.0
H 0.5 -1.6 -2.6

Bond lengths, start to saddle to product (Å; atoms in order): C1–H8 1.09, 1.33, 3.61; C2–O3 1.45, 2.00, 2.41; O3–H8 2.89, 1.46, 0.96